Calculated relative energies of isomers, kcal/mol (gas phase, electronic energies; best shapes found; from a machine-learned potential, ±0.6 kcal/mol)

isomer,energy
CSCCCC1OCNC1=S,0
C1CSC[C@@H]2SNCO[C@@H]2C1,8
NCOC1CCCSCC1=S,11
C=C(S)C(CCC=S)OCN,28
NCO/C=C/CCSCC=S,31

---

isomer,energy
C#C/C=N\NCCN,0
C#CC1NCCNN1,1
C=C=CNCCN=N,6
[C-]1=C[NH+]2NCCNC12,53

---

isomer,energy
FC(F)(F)[C@@H]1C[C@@H]2CC[C@H]1O2,0
O[C@@H]1CCC=C[C@H]1C(F)(F)F,1
O=CCC/C=C\CC(F)(F)F,14
O=CCCC/C=C\C(F)(F)F,17
CC/C=C\C(C=O)C(F)(F)F,17
FC(F)(F)[C@@H]1[C@@H]2CCC[C@H]1O2,20

---

isomer,energy
C=CC1C(Cl)=C1C#N,0
ClC1=C=C=NCC=C1,13
C=CC1=C(Cl)C1=C=N,31

---

isomer,energy
CC1=CC(NN)CC1,0
C=C(C)C/C(C)=N/N,2
C=C(C)/C=C(\C)NN,11
C=C(C)[C@@H]1C[C@H]1NN,24

---

isomer,energy
C1=CC(c2ccco2)CCC1,0
CC/C=C\C=C\c1ccco1,13
C1=CC2/C=C\CCC/C=C/1O2,28